Computed activation energies (electronic energies, gas phase; closed-shell steps only; from a machine-learned potential)

Reactant: CCCC(OC)=C(F)F
Product: CCCC(=O)C(C)(F)F
Barrier: 60 ± 2 kcal/mol

Reactant: CCCC(OC)=C(F)F
Product: C=C.C=C(OC)C(F)F
Barrier: 61 ± 1 kcal/mol